Computed barriers and reaction energies (gas phase, no zero-point energy; products apart; from a machine-learned potential)

C[C:1]1=C(C(=O)Cl)C=C[CH:2]1F>>C[CH:1]1C(C(=O)Cl)=CC=[C:2]1F
broken C2–H3; formed C1–H3
barrier 1.14 ± 0.03 eV   reaction energy -0.25 ± 0.03 eV

CC1=C(C(=O)Cl)C=[CH:1][CH:2]1F>>CC1=[C:2](F)[CH2:1]C=C1C(=O)Cl
broken C2–H3; formed C1–H3
barrier 1.40 ± 0.03 eV   reaction energy -0.22 ± 0.03 eV

FC1C=CC(C(Cl)=[O:2])=C1[CH3:1]>>FC1C=C/C(=C(\Cl)[OH:2])C1=[CH2:1]
broken C1–H3; formed O2–H3
barrier 1.75 ± 0.03 eV   reaction energy 0.63 ± 0.03 eV

C[C:1]1=C(C(=O)Cl)C=C[CH:2]1[F:3]>>C[C:1]1([F:3])C(C(=O)Cl)=CC=[CH:2]1
broken C2–F3; formed C1–F3
barrier 1.85 ± 0.03 eV   reaction energy -0.09 ± 0.03 eV

CC1=C(C(=O)Cl)C=[CH:1][CH:2]1[F:3]>>CC1=[CH:2][CH:1]([F:3])C=C1C(=O)Cl
broken C2–F3; formed C1–F3
barrier 2.49 ± 0.09 eV   reaction energy 0.01 ± 0.03 eV

* * *

N=COCC#C[CH:1]([NH2:2])[OH:3]>>N=COCC#C[CH:1]=[O:3].[NH3:2]
broken C1–N2, O3–H4; formed N2–H4
barrier 1.80 ± 0.03 eV   reaction energy 0.44 ± 0.03 eV

N=COCC#C[CH:1]([NH2:2])[OH:3]>>N=COCC#C[CH:1]=[NH:2].[OH2:3]
broken C1–O3, N2–H4; formed O3–H4
barrier 2.33 ± 0.03 eV   reaction energy 0.48 ± 0.03 eV

N=COCC#[C:1][CH:2](N)[OH:3]>>N=COCC#[CH:1].N[CH:2]=[O:3]
broken C1–C2, O3–H4; formed C1–H4
barrier 2.37 ± 0.03 eV   reaction energy -0.03 ± 0.03 eV

N=COC[C:1]#[C:2]C(N)[OH:3]>>N=COC/[CH:1]=[C:2]1\C(N)[O:3]1
broken O3–H4; formed C1–H4, C2–O3
barrier 3.28 ± 0.03 eV   reaction energy -0.04 ± 0.03 eV

* * *

CC1=C[CH:1]([OH:2])[CH2:3]N1>>Cc1c[cH:1][cH:3][nH]1.[OH2:2]
broken C1–O2, C3–H4; formed O2–H4
barrier 2.19 ± 0.02 eV   reaction energy -0.40 ± 0.02 eV

CC1=[CH:1]C([OH:2])CN1>>CC1=[NH+]CC([O-:2])[CH2:1]1
broken O2–H3; formed C1–H3
barrier 2.32 ± 0.02 eV   reaction energy 1.68 ± 0.02 eV

CC1=C[CH:1](O)[CH2:2]N1>>C[C-](/C=[CH:1]\O)[NH+]=[CH2:2]
broken C1–C2
barrier 2.50 ± 0.02 eV   reaction energy 1.63 ± 0.02 eV

CC1=C[CH:1]([OH:2])C[NH:3]1>>CC1=[N:3]C[CH:1]=C1.[OH2:2]
broken C1–O2, N3–H4; formed O2–H4
barrier 2.59 ± 0.02 eV   reaction energy 0.12 ± 0.02 eV

C[C:1]1=[CH:2]C([OH:3])CN1>>C[C@H:1]1NC[C@H]2[C@@H:2]1[O:3]2
broken O3–H4; formed C1–H4, C2–O3
barrier 3.58 ± 0.02 eV   reaction energy 0.94 ± 0.02 eV